Calculated reaction energies (electronic energies, gas phase; relative to separate molecules; closed-shell steps only; ±0.8 kcal/mol)

# C/C(=C/O)NO.COCC(N)S

| product | reaction energy (kcal/mol) |
|---|---|
| COC[C@H](N)S[C@@H](O)[C@@H](C)NO | -16.8 |